Calculated reaction energies (gas phase, electronic energies; products apart, ions in contact; closed-shell steps only; from a machine-learned potential)

Reactions of C#CCC(Cl)Cl
  C#C/C=C\Cl.Cl   energy change 59 ± 2 kJ/mol  (loss of hydrogen chloride)
  Cl/C=C1/CC1Cl   energy change 20 ± 2 kJ/mol
  C=C1CC1(Cl)Cl   energy change 34 ± 2 kJ/mol
  C#CC(Cl)CCl   energy change 3 ± 2 kJ/mol
Reactions of O=CC(Cl)Cl
  Cl[C@H]1O[C@@H]1Cl   energy change 71 ± 1 kJ/mol
  Cl[C@H]1O[C@H]1Cl   energy change 77 ± 1 kJ/mol
  Cl/C=C/OCl   energy change 207 ± 1 kJ/mol  ([1,3] shift of a group)
  OC=C(Cl)Cl   energy change 22 ± 1 kJ/mol  ([1,3] hydrogen shift)
Reactions of FC(F)C(Cl)Cl
  F[C@@H](Cl)[C@H](F)Cl   energy change 20 ± 2 kJ/mol
  F.FC=C(Cl)Cl   energy change 94 ± 2 kJ/mol  (loss of hydrogen fluoride)
  Cl.FC(F)=CCl   energy change 91 ± 2 kJ/mol  (loss of hydrogen chloride)
  FC(F)(Cl)CCl   energy change -18 ± 2 kJ/mol
  FC(F)=C(Cl)Cl.[H][H]   energy change 195 ± 2 kJ/mol  (loss of hydrogen)
Reactions of C=C(C)C(Cl)Cl
  C/C(=C\Cl)CCl   energy change -11 ± 2 kJ/mol  ([1,3] shift of a group)
  C[C@]1(Cl)C[C@@H]1Cl   energy change 27 ± 2 kJ/mol
  CC1=CC1Cl.Cl   energy change 171 ± 2 kJ/mol  (loss of hydrogen chloride)
Reactions of NCC(Cl)Cl
  ClC1C[NH2+]1.[Cl-]   energy change 235 ± 1 kJ/mol  (loss of chloride)
  Cl.N/C=C\Cl   energy change 48 ± 1 kJ/mol  (loss of hydrogen chloride)
  Cl.N=CCCl   energy change 54 ± 1 kJ/mol  (loss of hydrogen chloride)
  [NH3+]C[C-](Cl)Cl   energy change 248 ± 2 kJ/mol  ([1,3] hydrogen shift)
  NC(Cl)CCl   energy change -24 ± 1 kJ/mol
  C=N.ClCCl   energy change 112 ± 2 kJ/mol
  N=CC(Cl)Cl.[H][H]   energy change 144 ± 2 kJ/mol  (loss of hydrogen)
Reactions of FC(F)(F)c1ccc(C(Cl)Cl)cc1
  FC(F)(F)C1(Cl)C=CC(=CCl)C=C1   energy change 101 ± 4 kJ/mol  ([1,5] shift of a group)
  FC(F)(F)C1=C[C@H]2[C@H]3[C@@H]1[C@]32C(Cl)Cl   energy change 291 ± 4 kJ/mol
Reactions of CC(=O)CC(Cl)Cl
  C=CCl.CC(=O)Cl   energy change 72 ± 2 kJ/mol
  CC(=O)/C=C/Cl.Cl   energy change 65 ± 2 kJ/mol  (loss of hydrogen chloride)
  CC(=O)/C=C\Cl.Cl   energy change 73 ± 2 kJ/mol  (loss of hydrogen chloride)
  C/C(O)=C\C(Cl)Cl   energy change 44 ± 2 kJ/mol  ([1,3] hydrogen shift)
  C/C(O)=C/C(Cl)Cl   energy change 42 ± 2 kJ/mol  ([1,3] hydrogen shift)
  C=C(O)CC(Cl)Cl   energy change 44 ± 2 kJ/mol  ([1,3] hydrogen shift)
  CC(=O)C(Cl)CCl   energy change -3 ± 2 kJ/mol
Reactions of OCC(Cl)Cl
  Cl.O/C=C/Cl   energy change 70 ± 2 kJ/mol  (loss of hydrogen chloride)
  Cl.O=CCCl   energy change 35 ± 1 kJ/mol  (loss of hydrogen chloride)
  Cl.ClC1CO1   energy change 122 ± 1 kJ/mol  (loss of hydrogen chloride)
  Cl.O/C=C\Cl   energy change 51 ± 1 kJ/mol  (loss of hydrogen chloride)
  OC(Cl)CCl   energy change -20 ± 1 kJ/mol
  C=C(Cl)Cl.O   energy change 62 ± 1 kJ/mol  (loss of water)
  O=CC(Cl)Cl.[H][H]   energy change 126 ± 1 kJ/mol  (loss of hydrogen)
  CC(O)(Cl)Cl   energy change -30 ± 1 kJ/mol